Retro-[2+2] cycloaddition, calculated (gas phase, electronic energies; products apart; closed-shell steps only; from a machine-learned potential)

(barrier, reaction energy; eV)
CN1CCC12CN2C>>C=C1CN1C.C=NC  3.30 ± 0.02  1.07 ± 0.02
OC[C@H]1OC[C@]1(F)Cl>>C=O.OC/C=C(\F)Cl  3.34 ± 0.02  0.66 ± 0.03
C[C@H]1CCO[C@@H]2CCN12>>C=C.CC1CCOC=N1  2.52 ± 0.03  0.24 ± 0.03
C[C@](Cl)(CCl)[C@H]1NCO1>>C=O.CC(Cl)(C=N)CCl  1.78 ± 0.03  0.22 ± 0.03
NC(=S)C1COC1=O>>C=CC(N)=S.O=C=O  1.75 ± 0.02  -0.55 ± 0.02
C[C@H]1OO[C@H]1C(C)(C)C>>CC(C)(C)C=O.CC=O  1.14 ± 0.09  -2.62 ± 0.02
CC[C@H]1NC[C@@H]1C#N>>C=CC#N.CCC=N  2.13 ± 0.02  0.54 ± 0.02
C[C@H](F)[C@@]1(C)[BH2-][OH+][C@@H]1CO>>BO.C/C(=C\CO)C(C)F  0.99 ± 0.03  -0.64 ± 0.03
CN[C@@]1(N)C[C@@H](C)C1>>C=C(N)NC.C=CC  2.73 ± 0.02  0.64 ± 0.02
C[C@]1(O)C[C@H](F)O1>>C=C(C)O.O=CF  1.72 ± 0.02  0.25 ± 0.02